Computed reactions and barriers (electronic energies, gas phase; reactants and products apart; closed-shell steps only)

C1O[C@]12C(=[O:1])[CH2:2][C@@H:3]2[SH:4] → C1OC1(C([OH:1])=[CH2:2])[CH:3]=[S:4] (rearrangement): broken C2–C3, S4–H5; formed O1–H5; Ea = 46.4 ± 0.6 kcal/mol   ΔE = +4.6 ± 0.6 kcal/mol

C1C(=[O:1])[C@@:4]2(CO2)[C@H:2]1[SH:3] → C(/C([OH:1])=[C:4]1/CO1)[CH:2]=[S:3] (rearrangement): broken C2–C4, S3–H5; formed O1–H5; Ea = 48.6 ± 0.6 kcal/mol   ΔE = +18.8 ± 0.6 kcal/mol

O=[C:1]1C[C@H](S)[C@:2]12[CH2:3][O:4]2 → O=[C:1]1CC(S)[C:2](=[O:4])[CH2:3]1 (rearrangement): broken C1–C2, C3–O4; formed C1–C3; Ea = 53.4 ± 2.1 kcal/mol   ΔE = -47.1 ± 0.6 kcal/mol

O=[C:1]1[CH2:2][C@H:3](S)[C@:4]12CO2 → O=[C:1]=[C:4]1CO1.S[CH:3]=[CH2:2] (retro-[2+2] cycloaddition): broken C1–C2, C3–C4; Ea = 58.6 ± 0.6 kcal/mol   ΔE = +50.9 ± 0.6 kcal/mol

O=C1C[C@H:1](S)[C@:2]12C[O:3]2 → O=C1C[C:1](S)=[C:2]1C[OH:3] (rearrangement): broken C1–H4, C2–O3; formed O3–H4; Ea = 67.0 ± 0.6 kcal/mol   ΔE = -18.3 ± 0.6 kcal/mol

CC1(CF)C=NC[CH2:1]C1=[O:2] → CC1(CF)C=NC[CH:1]=C1[OH:2] ([1,3] hydrogen shift): broken C1–H3; formed O2–H3; Ea = 70.6 ± 0.7 kcal/mol   ΔE = +8.6 ± 0.7 kcal/mol

C[C:1]1([CH2:2]F)C=N[CH2:3]CC1=O → C[C:1]1=CN=[CH:3]CC1=O.F[CH3:2] (loss of fluoromethane): broken C1–C2, C3–H4; formed C2–H4; Ea = 70.8 ± 0.7 kcal/mol   ΔE = +17.1 ± 0.7 kcal/mol

O=C1C[CH2:3]N=C[C:2]1(CF)[CH3:1] → O=C1C[CH:3]=NC=[C:2]1CF.[CH4:1] (loss of methane): broken C1–C2, C3–H4; formed C1–H4; Ea = 71.0 ± 0.7 kcal/mol   ΔE = +14.4 ± 0.7 kcal/mol

CC1(CF)C=N[CH2:1][CH2:2][C:3]1=O → CC(/C=N\[CH:1]=[CH2:2])(CF)[CH:3]=O (rearrangement): broken C1–H4, C2–C3; formed C3–H4; Ea = 74.9 ± 0.7 kcal/mol   ΔE = +28.1 ± 0.7 kcal/mol

CC1(CF)[CH:1]=N[CH2:2]C[C:3]1=[O:4] → C[C@]1(CF)[C@H:1]2N=[CH:2]C[C@@:3]12[OH:4] (rearrangement): broken C2–H5; formed C1–C3, O4–H5; Ea = 76.0 ± 0.8 kcal/mol   ΔE = +21.5 ± 0.7 kcal/mol

CC1(CF)C(=[O:4])[CH2:3][CH2:2]N=[CH:1]1 → C[C@@]1(CF)C(=[CH2:3])[O:4][C@@H:1]1N=[CH2:2] ([3,3] sigmatropic shift): broken C2–C3; formed C1–O4; Ea = 78.3 ± 0.7 kcal/mol   ΔE = +34.7 ± 0.7 kcal/mol

C=[C:1]=C1CS/C1=C/[CH3:2] → C=[CH:1]C1=C(C=[CH2:2])SC1 ([1,5] hydrogen shift): broken C2–H3; formed C1–H3; Ea = 31.9 ± 0.6 kcal/mol   ΔE = -16.2 ± 0.6 kcal/mol

C/[CH:2]=C1/SCC1=C=[CH2:1] → C[CH2:2]C1=C(C#[CH:1])CS1 ([1,5] hydrogen shift): broken C1–H3; formed C2–H3; Ea = 49.8 ± 0.6 kcal/mol   ΔE = -1.4 ± 0.6 kcal/mol

C=C=C1C[S:1]/[C:2]1=[CH:3]/C → C=C=C(C[SH:1])[C:2]#[C:3]C (rearrangement): broken S1–C2, C3–H4; formed S1–H4; Ea = 84.6 ± 0.6 kcal/mol   ΔE = +14.4 ± 0.6 kcal/mol

CSC1=[C:1](C)O[PH:2]O1 → C/[S+]=C1\O[P-:2]O[CH:1]1C (hydrogen shift): broken P2–H3; formed C1–H3; Ea = 45.5 ± 0.6 kcal/mol   ΔE = +30.0 ± 2.1 kcal/mol

CC(S)C=[C:4]=[CH2:3].CN(N)[CH:1]=C=[O:2] → CC(S)/C=[C:4](\[O:2]C#[C:1]N(C)N)[CH3:3] (addition): broken C1–H5; formed O2–C4, H5–C3; Ea = 44.1 ± 0.9 kcal/mol   ΔE = -2.1 ± 0.9 kcal/mol

C=[C:3]=[CH:4]C(C)S.CN(N)[CH:1]=C=[O:2] → C=[C:3]([O:2]C#[C:1]N(C)N)[CH2:4]C(C)S (addition): broken C1–H5; formed O2–C3, H5–C4; Ea = 44.5 ± 0.9 kcal/mol   ΔE = -2.0 ± 0.9 kcal/mol

CC(S)[CH:4]=C=[CH2:3].CN(N)[CH:1]=[C:2]=O → C[C@@H](S)[C@@H:4](C#[CH:3])[C@@H:1](N(C)N)[CH:2]=O (addition): broken C3–H5; formed C1–C4, C2–H5; Ea = 47.5 ± 0.8 kcal/mol   ΔE = -26.3 ± 0.8 kcal/mol

CC(S)[CH:4]=C=[CH2:3].CN(N)[CH:1]=[C:2]=O → C[C@@H](S)[C:4]#C[CH2:3][C@@H:1](N(C)N)[CH:2]=O (addition): broken C4–H5; formed C1–C3, C2–H5; Ea = 48.0 ± 0.8 kcal/mol   ΔE = -28.3 ± 0.8 kcal/mol

O=[CH:1][B:2]1[NH:3][O:4]1 → [B:2](=[NH:3])[OH:4].[O+]#[C-:1] (loss of carbon monoxide): broken C1–B2, C1–H5, N3–O4; formed O4–H5; Ea = 30.7 ± 2.1 kcal/mol   ΔE = -64.9 ± 0.4 kcal/mol

C#C[C:1]1=N[C:2](=O)[O:3][CH2:4]1 → C#C[CH:1](N=[C:2]=O)[CH:4]=[O:3] (rearrangement): broken C2–O3, C4–H5; formed C1–H5; Ea = 51.0 ± 0.6 kcal/mol   ΔE = +9.6 ± 0.6 kcal/mol

C#CC1=N[C:1](=O)[O:2][CH2:3]1 → C#C/C(N=[C:1]=O)=[CH:3]/[OH:2] (rearrangement): broken C1–O2, C3–H4; formed O2–H4; Ea = 75.1 ± 0.6 kcal/mol   ΔE = +7.0 ± 0.6 kcal/mol

O=[C:2]1N=C(C#[CH:1])[CH2:4][O:3]1 → O=[C:2]=NC(=C=[CH2:1])[CH:4]=[O:3] (rearrangement): broken C2–O3, C4–H5; formed C1–H5; Ea = 79.5 ± 2.1 kcal/mol   ΔE = -1.0 ± 0.6 kcal/mol

CC(C)=C(CF)C([OH:1])=[S:2] → CC(C)=C(CF)C(=[O:1])[SH:2] ([1,3] hydrogen shift): broken O1–H3; formed S2–H3; Ea = 27.2 ± 0.6 kcal/mol   ΔE = -1.8 ± 0.6 kcal/mol

C[C:1](C)=C(CF)[C:2](=S)[OH:3] → C[C:1](C)(C(CF)=[C:2]=S)[OH:3] ([1,3] shift of a group): broken C2–O3; formed C1–O3; Ea = 55.4 ± 0.6 kcal/mol   ΔE = +14.5 ± 0.6 kcal/mol